Computed reactions, easiest found (gas phase, no zero-point energy; reactants and products apart; closed-shell steps only)

C=C[C@H](C)[C@H](CC(C)C)OC
  C=C/C(C)=C\CC(C)C.CO   activation energy 275 ± 2 kJ/mol, ΔE = 48 ± 2 kJ/mol  (loss of methanol)
  CO[C@H]1CC(C)(C)CC[C@@H]1C   activation energy 407 ± 2 kJ/mol, ΔE = -102 ± 2 kJ/mol
  CO[C@@H]1[C@@H](C)CC[C@H]1C(C)C   activation energy 435 ± 2 kJ/mol, ΔE = -74 ± 2 kJ/mol

CP1OCN=C=C1S
  C/P=C(/S)C#N.C=O   activation energy 68 ± 3 kJ/mol, ΔE = 26 ± 2 kJ/mol  (retro-[4+2] cycloaddition)
  CP1=[O+]CN=CC=1[S-]   activation energy 174 ± 9 kJ/mol, ΔE = -107 ± 2 kJ/mol  ([1,3] hydrogen shift)
  C=POCNC#CS   activation energy 183 ± 2 kJ/mol, ΔE = 81 ± 2 kJ/mol
  CP1OC[N+]#CC1[S-]   activation energy 201 ± 2 kJ/mol, ΔE = 49 ± 2 kJ/mol  ([1,2] hydrogen shift)
  C=POCN=C=CS   activation energy 250 ± 2 kJ/mol, ΔE = 34 ± 2 kJ/mol

C=C=CC#CS.O=CC(O)O
  C=C=CC(=C=S)C(O)C(O)O   activation energy 51 ± 3 kJ/mol, ΔE = -137 ± 3 kJ/mol  (addition)
  C=C=CC#CSC(O)C(O)O   activation energy 129 ± 3 kJ/mol, ΔE = -74 ± 3 kJ/mol  (addition)
  C#C[C@H](C#CS)[C@@H](O)C(O)O   activation energy 142 ± 3 kJ/mol, ΔE = -55 ± 3 kJ/mol  (addition)

CC1BO1
  CCB=O   activation energy 182 ± 8 kJ/mol, ΔE = -204 ± 1 kJ/mol
  C=CBO   activation energy 183 ± 1 kJ/mol, ΔE = -115 ± 1 kJ/mol
  CC1=[O+][BH2-]1   activation energy 238 ± 1 kJ/mol, ΔE = 71 ± 1 kJ/mol  ([1,2] hydrogen shift)
  CBC=O   activation energy 260 ± 1 kJ/mol, ΔE = 62 ± 1 kJ/mol